Computed reactions, easiest found (gas phase, electronic energies; closed-shell steps only; ±0.016 eV)

Start: C/C=C(\OC)C(C)=C=O
- C=CC1(OC)C(C)=C1O: reaction energy +1.64 eV, Ea = 3.00 eV
- CC(=C=O)C(=O)C(C)C: reaction energy -1.26 eV, Ea = 3.10 eV  ([1,3] shift of a group)